Calculated reaction path (electronic energies, gas phase; ±0.5 kcal/mol)

O=C[CH+]c1ccccc1 → [O+]#CCc1ccccc1 ([1,2] hydrogen shift)

Reactant (Å):
C -0.495 -1.004 -0.971
C 0.072 -2.138 -0.456
C 0.813 -2.050 0.734
C 0.992 -0.838 1.419
C 0.435 0.312 0.922
C -0.314 0.259 -0.305
C -0.853 1.376 -0.889
C -0.710 2.779 -0.377
O 0.274 3.139 0.218
H -1.073 -1.033 -1.885
H -0.046 -3.091 -0.950
H 1.255 -2.950 1.143
H 1.559 -0.819 2.338
H 0.550 1.256 1.432
H -1.441 1.255 -1.794
H -1.545 3.454 -0.600

Transition state (Å), 23.2 kcal/mol above it:
C 1.339 -0.415 -0.143
C 1.177 -1.786 -0.079
C -0.091 -2.320 0.149
C -1.205 -1.494 0.322
C -1.058 -0.124 0.265
C 0.221 0.419 0.036
C 0.433 1.830 0.044
C -0.581 2.776 -0.103
O -1.467 3.489 0.110
H 2.315 0.018 -0.319
H 2.027 -2.439 -0.205
H -0.215 -3.393 0.195
H -2.177 -1.927 0.503
H -1.914 0.524 0.408
H 1.428 2.267 0.045
H -0.051 2.547 -1.253

Product (Å), at -20.7 kcal/mol:
C 1.209 -0.277 0.169
C 1.054 -1.632 0.426
C -0.185 -2.237 0.246
C -1.276 -1.496 -0.198
C -1.133 -0.139 -0.458
C 0.114 0.455 -0.281
C 0.274 1.945 -0.554
C -0.029 2.600 0.699
O -0.280 3.024 1.701
H 2.175 0.195 0.297
H 1.900 -2.213 0.763
H -0.301 -3.293 0.446
H -2.233 -1.972 -0.345
H -1.978 0.439 -0.812
H 1.290 2.238 -0.828
H -0.426 2.338 -1.295

Changing bonds at start, saddle and product (Å; atoms numbered as listed): C8-H16 1.10, 1.29, 2.05; C7-H16 2.21, 1.56, 1.09


C=C=C=CC(N)O → C=C=C=CC=O.N (loss of ammonia)

Reactant (Å):
C -0.476 2.461 2.027
C -0.005 1.384 1.430
C 0.460 0.345 0.870
C 0.918 -0.724 0.250
C 0.487 -1.159 -1.132
N -0.771 -0.561 -1.494
O 0.383 -2.567 -1.193
H -1.212 3.088 1.544
H -0.136 2.743 3.014
H 1.663 -1.356 0.717
H 1.301 -0.927 -1.827
H -0.867 0.369 -1.108
H -0.881 -0.515 -2.497
H -0.471 -2.781 -0.803

Transition state (Å), 40.4 kcal/mol above it:
C -0.451 2.505 1.826
C 0.078 1.418 1.296
C 0.621 0.375 0.819
C 1.126 -0.711 0.267
C 0.622 -1.331 -1.017
N -0.788 -0.815 -1.342
O 0.303 -2.640 -0.918
H -1.257 3.033 1.336
H -0.087 2.896 2.767
H 1.929 -1.260 0.742
H 1.285 -1.056 -1.852
H -1.169 -0.165 -0.660
H -0.908 -0.466 -2.286
H -0.913 -1.981 -1.178

Product (Å), at 4.4 kcal/mol:
C -0.073 2.318 1.380
C 0.479 1.146 1.125
C 1.011 0.021 0.895
C 1.554 -1.158 0.623
C 1.288 -1.852 -0.651
N -1.739 -0.242 -1.490
O 1.796 -2.922 -0.914
H -0.725 2.797 0.663
H 0.116 2.827 2.315
H 2.214 -1.652 1.326
H 0.596 -1.346 -1.339
H -1.577 0.235 -0.612
H -2.001 0.463 -2.165
H -2.549 -0.834 -1.358

Bond lengths, start to saddle to product (Å; atoms in order): C5-N6 1.44, 1.54, 3.53; O7-H14 0.96, 1.41, 4.84; N6-H14 2.35, 1.18, 1.01


C=C(OCl)P(C)OC1CCC1 → CP(OC1CCC1)C(=O)CCl ([1,3] shift of a group)

Reactant (Å):
C -0.598 2.226 -0.726
C 0.355 1.680 -1.476
O 0.800 2.115 -2.707
Cl 0.070 3.525 -3.293
P 1.326 0.162 -1.081
C 2.856 1.012 -0.575
O 0.718 -0.170 0.404
C -0.053 -1.358 0.524
C -0.483 -1.712 1.947
C -1.805 -2.238 1.338
C -1.534 -1.343 0.106
H -0.813 1.775 0.229
H -1.145 3.102 -1.039
H 2.659 1.700 0.246
H 3.598 0.274 -0.274
H 3.239 1.568 -1.431
H 0.474 -2.189 0.046
H 0.144 -2.389 2.521
H -0.654 -0.796 2.510
H -2.719 -2.059 1.895
H -1.738 -3.295 1.088
H -1.791 -1.711 -0.884
H -1.952 -0.348 0.250

Transition state (Å), 24.6 kcal/mol above it:
C -0.609 2.138 -0.801
C 0.528 1.715 -1.548
O 0.978 2.236 -2.563
Cl -0.563 4.081 -2.970
P 1.392 0.100 -1.085
C 2.946 0.910 -0.581
O 0.807 -0.221 0.412
C -0.033 -1.367 0.528
C -0.488 -1.696 1.949
C -1.832 -2.155 1.331
C -1.507 -1.274 0.101
H -0.658 1.960 0.262
H -1.512 2.343 -1.360
H 2.776 1.630 0.220
H 3.639 0.145 -0.239
H 3.365 1.417 -1.449
H 0.452 -2.224 0.055
H 0.100 -2.404 2.526
H -0.617 -0.774 2.512
H -2.739 -1.930 1.881
H -1.817 -3.213 1.080
H -1.780 -1.626 -0.891
H -1.877 -0.259 0.248

Product (Å), at -50.1 kcal/mol:
C -0.536 2.137 -1.323
C 0.847 1.713 -1.778
O 1.530 2.351 -2.542
Cl -1.074 3.642 -2.069
P 1.452 0.061 -1.160
C 3.054 0.671 -0.541
O 0.614 -0.048 0.252
C -0.196 -1.198 0.461
C -0.494 -1.535 1.922
C -1.905 -1.969 1.461
C -1.708 -1.087 0.205
H -0.533 2.256 -0.242
H -1.248 1.349 -1.569
H 2.913 1.419 0.237
H 3.631 -0.164 -0.148
H 3.589 1.114 -1.380
H 0.228 -2.053 -0.070
H 0.146 -2.255 2.425
H -0.543 -0.615 2.503
H -2.741 -1.731 2.112
H -1.937 -3.027 1.208
H -2.098 -1.430 -0.750
H -2.040 -0.068 0.401

Bond lengths, start to saddle to product (Å; atoms in order): O3-Cl4 1.69, 2.44, 2.94; C1-Cl4 2.95, 2.91, 1.76